Lowest calculated barriers found (gas phase, electronic energies; reactants and products apart; closed-shell steps only; machine-learned potential)

reaction, barrier, reaction energy (kJ/mol)
B1=C[C]OC1>>C#CB1CO1  77 ± 2  -278 ± 1
B1=C[C]OC1>>C=BC=C=O  88 ± 9  -266 ± 2
C/C=C/C=C=CO>>CC1C=C/C1=C/O  154 ± 1  -12 ± 1
C/C=C/C=C=CO>>C/C=C/C=C/C=O  190 ± 1  -112 ± 1
C/C=C/C=C=CO>>C/C=C/C=C\C=O  201 ± 1  -101 ± 1
C/C=C/C=C=CO>>C/C=C/C=C\[C]O  251 ± 2  116 ± 1
C/C=C/C=C=CO>>C=C/C=C\C=C/O  281 ± 1  -68 ± 1
C/C=C/C=C=CO>>C=CC1C=C1CO  298 ± 1  100 ± 1
N#C/C(C#CN)=C1\C=NO1>>N#CC1=C=C(N)N2C=C1O2  316 ± 3  315 ± 3
CCSC(=S)C(C)(N)N>>CC(=N)N.CCS[C]S  193 ± 3  203 ± 3
CCSC(=S)C(C)(N)N>>C=C.CC(N)(N)C(=S)S  213 ± 3  118 ± 3
CCSC(=S)C(C)(N)N>>CCSC(=S)C(C)=N.N  247 ± 3  53 ± 3
COC1(S)C=C1.N=N/C(Br)=C\O>>CO[C@@]1(S)C[C@H]1[C@](Br)(C=O)N=N  100 ± 4  -196 ± 4
COC1(S)C=C1.N=N/C(Br)=C\O>>COC1(SC(O)/C(Br)=N\N)C=C1  171 ± 4  -105 ± 4
COC1(S)C=C1.N=N/C(Br)=C\O>>C=CC(=S)OC.N=N/C(Br)=C\O  251 ± 9  -203 ± 4
COC1(S)C=C1.N=N/C(Br)=C\O>>CO[C@@]1(S)C[C@@H]1O/C=C(/Br)N=N  259 ± 4  -132 ± 4
COC1(S)C=C1.N=N/C(Br)=C\O>>OC/C(Br)=N\NCOC1(S)C=C1  274 ± 9  -85 ± 4
CB(S)C(C)C.FC1(CS)CO1>>CB(O/C=C(/F)CS)C(C)C.S  140 ± 4  -68 ± 4
CB(S)C(C)C.FC1(CS)CO1>>CC(C)(C)B(S)OCC(F)CS  142 ± 4  -237 ± 4
CB(S)C(C)C.FC1(CS)CO1>>C=C(F)CS.COB(S)C(C)C  213 ± 4  -128 ± 4